Hydrogen transfer between molecules, calculated (gas phase, no zero-point energy; relative to the pair in contact; products in contact; ±0.6 kcal/mol)

(barrier, reaction energy; kcal/mol)
COC(=O)C1CS1.[C-]#N → C#N.CO/C([O-])=C1/CS1: 16.5, 15.4
C#CC1CS1.C[O-] → C#CC1[CH-]S1.CO: 4.3, 3.0
C=CC1CS1.C[O-] → C=CC1[CH-]S1.CO: 4.3, 3.4
C[O-].ClCC1CS1 → CO.ClC[C-]1CS1: 5.9, 3.0
N#CCC1CS1.[CH2-]C#N → CC#N.N#CCC1[CH-]S1: 16.8, 9.8
[OH-].c1ccc(CC2CS2)cc1 → O.[c-]1cccc(CC2CS2)c1: 15.9, 14.6